Calculated reactions (electronic energies, gas phase; reactants and products apart; closed-shell steps only; ±3 kJ/mol)

reactant: C1=C([BH2:1])NCN1.[SiH3]C[CH:3]=[CH2:2]
product: [SiH3]C[CH:3]([BH:1]C1=CNCN1)[CH3:2]
bonds: broken B1–H4; formed B1–C3, H4–C2
barrier: 17 kJ/mol
reaction energy: -127 kJ/mol

reactant: C1NC([BH2:1])=[CH:2]N1.[SiH3][CH2:4]C=[CH2:3]
product: [SiH3]/[CH:4]=C/[CH2:3][BH2-:1]C1=[NH+]CN[CH2:2]1
bonds: broken C4–H5; formed B1–C3, C2–H5
barrier: 78 kJ/mol
reaction energy: -77 kJ/mol

reactant: C1=C([BH2:1])NC[NH:2]1.[SiH3]C[CH:4]=[CH2:3]
product: [SiH3]C[CH:4]([BH2-:1]C1=[NH+]C[N:2]=C1)[CH3:3]
bonds: broken N2–H5; formed B1–C4, H5–C3
barrier: 135 kJ/mol
reaction energy: -94 kJ/mol

reactant: C1=C([BH2:1])NC[NH:2]1.[SiH3]C[CH:4]=[CH2:3]
product: [SiH3]C[CH2:4][CH2:3][BH2-:1]C1=[NH+]C[N:2]=C1
bonds: broken N2–H5; formed B1–C3, H5–C4
barrier: 146 kJ/mol
reaction energy: -90 kJ/mol

reactant: C([CH:4]=[CH2:3])[SiH3:5].C1NC([BH2:1])=[CH:2]N1
product: C1N[C@H:2]2C(=[NH+]1)[BH2-:1][C@H:4]([CH3:3])C[SiH2:5]2
bonds: broken Si5–H6; formed B1–C4, C2–Si5, C3–H6
barrier: 166 kJ/mol
reaction energy: -176 kJ/mol

---

reactant: CCC1C[C:1](Br)=[C:2](C[OH:3])O1
product: CC[C@H]1C[C@@H:1](Br)[C@@:2]2(C[O:3]2)O1
bonds: broken O3–H4; formed C1–H4, C2–O3
barrier: 257 kJ/mol
reaction energy: +32 kJ/mol

reactant: CC[CH:1]1[CH2:2]C(Br)=C(CO)[O:3]1
product: CC[CH2:1]/[CH:2]=C(/Br)C(CO)=[O:3]
bonds: broken C1–O3, C2–H4; formed C1–H4
barrier: 258 kJ/mol
reaction energy: -3 kJ/mol

reactant: C[CH2:1][CH:2]1CC(Br)=C(CO)[O:3]1
product: C/[CH:1]=[CH:2]/C/C(Br)=C(/CO)[OH:3]
bonds: broken C1–H4, C2–O3; formed O3–H4
barrier: 275 kJ/mol
reaction energy: +40 kJ/mol

reactant: C[CH2:1][CH:2]1C[C:3](Br)=C(CO)[O:4]1
product: C/[CH:1]=[CH:2]/C[CH:3](Br)C(CO)=[O:4]
bonds: broken C1–H5, C2–O4; formed C3–H5
barrier: 276 kJ/mol
reaction energy: -10 kJ/mol

reactant: CCC1CC(Br)=[C:1]([CH2:2][OH:3])O1
product: CCC1CC(Br)=[CH:1]O1.[CH2:2]=[O:3]
bonds: broken C1–C2, O3–H4; formed C1–H4
barrier: 443 kJ/mol
reaction energy: +96 kJ/mol